Lowest calculated barriers found (gas phase, no zero-point energy; relative to separate molecules; products apart, ions in contact; closed-shell steps only)

**CC1(C)CC(=O)/C1=N\O**
* CC1(C)CC(O)=C1N=O, barrier 0.90 ± 0.03 eV   ΔE = 0.77 ± 0.03 eV
* C=C(C)C.O=C=C=NO, barrier 2.48 ± 0.03 eV   ΔE = 2.02 ± 0.03 eV
* CC(C)(C=C=O)/C=N/O, barrier 3.38 ± 0.03 eV   ΔE = 0.05 ± 0.03 eV
* CC1(C)C=C(O)/C1=N\O, barrier 3.57 ± 0.03 eV   ΔE = 0.32 ± 0.03 eV


**CNN(C)C(C)(Cl)ON**
* CN/[N+](C)=C(\C)Cl.N[O-], barrier 2.63 ± 0.09 eV   ΔE = 2.46 ± 0.09 eV
* CN.CNN(C)C(=O)Cl, barrier 3.25 ± 0.09 eV   ΔE = -1.50 ± 0.03 eV
* C=NC(C)(Cl)ON.CN, barrier 3.27 ± 0.03 eV   ΔE = 0.05 ± 0.03 eV
* C=N.CNC(C)(Cl)ON, barrier 3.31 ± 0.03 eV   ΔE = -0.15 ± 0.03 eV
* C=C(Cl)ON.CNNC, barrier 3.44 ± 0.03 eV   ΔE = 1.39 ± 0.03 eV


**C=NCC[SiH3].CN(O)P(C)O**
* C=NCC[SiH2]ON(C)P(C)O.[H][H], barrier 1.94 ± 0.03 eV   ΔE = -0.76 ± 0.03 eV


**CN1CC1(C)C(C)(C)Br**
* Br.C=C(C)C1(C)CN1C, barrier 1.92 ± 0.03 eV   ΔE = 0.96 ± 0.03 eV
* CC(C)=C(C)N(C)CBr, barrier 1.98 ± 0.03 eV   ΔE = -0.30 ± 0.03 eV
* C=NCC(C)C(C)(C)Br, barrier 2.67 ± 0.09 eV   ΔE = -0.54 ± 0.03 eV
* C/N=C\C(C)C(C)(C)Br, barrier 2.86 ± 0.03 eV   ΔE = -0.53 ± 0.03 eV
* C[NH+]1[CH-]C1(C)C(C)(C)Br, barrier 2.88 ± 0.03 eV   ΔE = 2.07 ± 0.03 eV